Lowest calculated barriers found (gas phase, electronic energies; products apart, ions in contact; closed-shell steps only)

C=CC[C@]12CCN1[C@@H]2C
  C=CCC(=C)C(C)N=C   energy change -13.8 ± 0.6 kcal/mol, barrier 60.0 ± 2.1 kcal/mol
  C=CCC1(CC)N=C1C   energy change -6.5 ± 0.6 kcal/mol, barrier 60.3 ± 2.1 kcal/mol
  C=C/C=C1/CCNC1C   energy change -30.7 ± 0.6 kcal/mol, barrier 60.6 ± 0.6 kcal/mol
  C=C/C=C1\CCNC1C   energy change -31.8 ± 0.6 kcal/mol, barrier 62.8 ± 0.6 kcal/mol
  C=CCC1(CC)CC=N1   energy change -14.5 ± 0.6 kcal/mol, barrier 67.0 ± 0.6 kcal/mol

OC1=C2CCC1CCO2
  C=C.O=C1CCC=C1O   energy change -40.4 ± 0.4 kcal/mol, barrier 14.2 ± 0.4 kcal/mol
  O[C@H]1[C@H]2CCO[C@@]13C[C@@H]23   energy change 9.2 ± 0.4 kcal/mol, barrier 59.6 ± 2.1 kcal/mol

C=CC(C)/C(C)=N/C
  C=N[C@@]1(C)[C@@H](C)[C@H]1C   energy change 7.2 ± 0.6 kcal/mol, barrier 56.0 ± 0.6 kcal/mol
  C=NC1(C)[C@H](C)[C@H]1C   energy change 6.9 ± 0.6 kcal/mol, barrier 64.0 ± 0.6 kcal/mol
  C#C.C/C=C(\C)NC   energy change 42.0 ± 0.6 kcal/mol, barrier 67.6 ± 0.6 kcal/mol

COP(=O)([O-])OCN(C)C
  CN(C)C=O.CO[PH](=O)[O-]   energy change 9.8 ± 0.7 kcal/mol, barrier 70.9 ± 0.7 kcal/mol
  C=NC.COP(=O)([O-])OC   energy change 11.7 ± 0.7 kcal/mol, barrier 93.6 ± 0.7 kcal/mol
  C=O.CN(C)CO[PH](=O)[O-]   energy change 33.8 ± 0.7 kcal/mol, barrier 93.6 ± 0.7 kcal/mol
  C[N-]COP(=O)(OC)OC   energy change 54.6 ± 0.7 kcal/mol, barrier 95.1 ± 0.7 kcal/mol
  CN(C)C=O.COP([O-])O   energy change 38.0 ± 0.7 kcal/mol, barrier 99.2 ± 0.9 kcal/mol